Calculated relative energies of isomers, kJ/mol (gas phase, electronic energies; best shapes found; ±3 kJ/mol)

isomer,energy
C#CCC1CC(=C)CN1,0
CC1(C)C=C=CC=NC1,25
C#CC/C=N\CC(=C)C,57
C#CC/C=[NH+]\[CH-]C(=C)C,142

isomer,energy
CS(=O)(=O)OCCO,0
CS1(=O)(O)OCCO1,176
C=S(=O)(O)OCCO,198

isomer,energy
C[C@]12CN=CO[C@@]1(C)SC2,0
C=C1OC=NCC1(C)CS,21
C=NCOC(=C)/C(C)=C/S,135

isomer,energy
CS(=O)(=O)OCC(N)=O,0
CS(=O)(=O)OCC(=N)O,55
CS(=O)(=O)O/C=C(\N)O,101
CS1(=O)(O)NC(=O)CO1,193

isomer,energy
CCC(C)(CC)CS[SiH2]Cl,0
CCC(CC)(CCl)C[SiH2]S,117
CCCC(CC)(CCl)S[SiH3],157
CCC(CC)(CCl)CS[SiH3],171

isomer,energy
COc1ccc(COS(C)(=O)=O)cc1,0
C=S(=O)(O)OCc1ccc(OC)cc1,203
C=S1(=O)OCC2C=CC(OC)=CC2O1,288

isomer,energy
CS(=O)(=O)OCCc1ccccc1,0
C=S(=O)(O)OCCc1ccccc1,207
C=S1(=O)OCCC2C=CC=CC2O1,318

isomer,energy
CP(C)NCC(=O)O,0
CP1CC(O)(O)CN1,33
CP(C)NC=C(O)O,89
CP(C)N1CC1(O)O,154

isomer,energy
CC1CCCCCN1CO,0
C=CCCCN(CC)CO,75
CCN(CO)CC1CCC1,88

isomer,energy
CC1=C(CNO)C(C)CC1,0
C=C1[C@H](C)CC[C@]1(C)ON,20
C/C=C(C)\C(=C\C)CNO,77